Calculated reactions, lowest barriers found (gas phase, no zero-point energy; products apart, ions in contact; closed-shell steps only; from a machine-learned potential)

Reactions of CC[SiH2]OCS
→ C=S.CC[SiH2]O: ΔE +67 ± 2 kJ/mol, Ea = 181 ± 2 kJ/mol
→ C=O.CC[SiH2]S: ΔE +100 ± 2 kJ/mol, Ea = 192 ± 2 kJ/mol  (loss of formaldehyde)
→ C1O[SiH2]S1.CC: ΔE +15 ± 2 kJ/mol, Ea = 222 ± 2 kJ/mol  (loss of ethane)
→ S.[CH2-]/[O+]=[SiH]/CC: ΔE +307 ± 9 kJ/mol, Ea = 311 ± 2 kJ/mol  (loss of hydrogen sulfide)

Reactions of CC(F)=C=C1CCCOC1
→ C=C(/C=C(\C)F)CCC=O: ΔE -61 ± 3 kJ/mol, Ea = 231 ± 3 kJ/mol
→ C/C(F)=C1/[C@@H]2CCCO[C@H]12: ΔE +21 ± 3 kJ/mol, Ea = 291 ± 3 kJ/mol
→ C=C=C=C1CCCOC1.F: ΔE +83 ± 3 kJ/mol, Ea = 292 ± 3 kJ/mol  (loss of hydrogen fluoride)
→ C=CCC(=C=C(C)F)CO: ΔE +51 ± 3 kJ/mol, Ea = 339 ± 3 kJ/mol
→ CCCC(=C=C(C)F)C=O: ΔE -15 ± 3 kJ/mol, Ea = 372 ± 9 kJ/mol

Reactions of CN/N=C(/O)CC(=N)O
→ CNNC(=O)CC(=N)O: ΔE -46 ± 3 kJ/mol, Ea = 149 ± 3 kJ/mol  ([1,3] hydrogen shift)
→ C=C(O)NNC.N=C=O: ΔE +68 ± 3 kJ/mol, Ea = 190 ± 3 kJ/mol  (loss of isocyanic acid)
→ CN/N=C(/O)C=C=N.O: ΔE +135 ± 3 kJ/mol, Ea = 332 ± 3 kJ/mol  (loss of water)
→ CN/N=C(\C)O.N=C=O: ΔE +16 ± 3 kJ/mol, Ea = 355 ± 3 kJ/mol  (loss of isocyanic acid)
→ CC(=N)O.CNN=C=O: ΔE +58 ± 3 kJ/mol, Ea = 364 ± 3 kJ/mol

Reactions of C=C=C[C@]12C[C@]1(F)S2
→ C=C=CC(=S)C(=C)F: ΔE -139 ± 2 kJ/mol, Ea = 104 ± 2 kJ/mol
→ C=C=CC(=C)C(F)=S: ΔE -154 ± 2 kJ/mol, Ea = 134 ± 9 kJ/mol

Reactions of CCC(=C=C=O)NC
→ CC/C(C=C=O)=N\C: ΔE -15 ± 2 kJ/mol, Ea = 175 ± 2 kJ/mol  ([1,3] hydrogen shift)
→ C=N.CCC#CC=O: ΔE +157 ± 2 kJ/mol, Ea = 276 ± 2 kJ/mol
→ CCC(=N)C(C)=C=O: ΔE -53 ± 2 kJ/mol, Ea = 293 ± 2 kJ/mol  ([1,3] shift of a group)
→ C/C=C(\C#CO)NC: ΔE +130 ± 2 kJ/mol, Ea = 339 ± 2 kJ/mol  ([1,5] hydrogen shift)
→ CNC1=CC(=O)CC1: ΔE -132 ± 2 kJ/mol, Ea = 385 ± 3 kJ/mol
→ CC.CN=C=C=C=O: ΔE +89 ± 2 kJ/mol, Ea = 388 ± 2 kJ/mol  (loss of ethane)

Reactions of NC1=C(Br)N(N)CC1
→ N.NC1=CCN=C1Br: ΔE -77 ± 2 kJ/mol, Ea = 183 ± 9 kJ/mol  (loss of ammonia)
→ NC1C[CH-][N+](N)=C1Br: ΔE +130 ± 2 kJ/mol, Ea = 276 ± 3 kJ/mol  (hydrogen shift)
→ N=[N+]1C=C(N)CC1.[Br-]: ΔE -6 ± 2 kJ/mol, Ea = 286 ± 2 kJ/mol  (loss of bromide)
→ N.NC1=C(Br)N=CC1: ΔE -58 ± 2 kJ/mol, Ea = 288 ± 2 kJ/mol  (loss of ammonia)
→ [NH-][N+]1=C(Br)C(N)CC1: ΔE +42 ± 2 kJ/mol, Ea = 296 ± 2 kJ/mol  ([1,4] hydrogen shift)
→ NC1=CN(N)C(Br)C1: ΔE -17 ± 2 kJ/mol, Ea = 360 ± 2 kJ/mol
→ C=C(N)/C(Br)=N\CN: ΔE -42 ± 2 kJ/mol, Ea = 367 ± 9 kJ/mol